Computed reactant, transition state and product (electronic energies, gas phase; ±3 kJ/mol)

CCC/N=C\C(C)CC → C=C.C=NCC(C)CC (loss of ethylene)

26
reactant, positions in Å
C -0.11 -1.67 2.44
C -0.06 -0.24 2.97
C 0.15 0.79 1.86
N -1.03 0.85 1.01
C -0.98 0.40 -0.18
C 0.18 -0.22 -0.93
C -0.35 -1.28 -1.89
C 1.00 0.86 -1.65
C 0.21 1.71 -2.64
H -0.27 -2.38 3.24
H 0.83 -1.93 1.95
H -0.91 -1.79 1.71
H 0.74 -0.14 3.69
H -1.00 -0.01 3.48
H 1.08 0.57 1.32
H 0.26 1.78 2.31
H -1.91 0.47 -0.74
H 0.83 -0.71 -0.22
H 0.47 -1.73 -2.45
H -1.05 -0.86 -2.61
H -0.87 -2.07 -1.35
H 1.44 1.52 -0.89
H 1.83 0.37 -2.16
H -0.60 2.24 -2.15
H -0.21 1.10 -3.44
H 0.86 2.45 -3.11

26
transition state, 243 kJ/mol above the reactant
C -0.54 -1.50 2.12
C 0.00 -0.49 2.92
C 0.27 1.20 1.79
N -0.79 1.18 1.01
C -0.83 0.18 0.08
C 0.39 -0.25 -0.74
C 0.02 -1.46 -1.58
C 0.95 0.91 -1.58
C -0.03 1.47 -2.60
H -1.56 -1.82 2.29
H 0.12 -2.25 1.70
H -0.92 -0.79 0.89
H 1.05 -0.54 3.17
H -0.63 -0.03 3.66
H 1.25 0.89 1.42
H 0.29 1.95 2.57
H -1.74 0.19 -0.51
H 1.18 -0.56 -0.05
H 0.86 -1.78 -2.20
H -0.82 -1.24 -2.25
H -0.27 -2.30 -0.95
H 1.26 1.71 -0.91
H 1.85 0.56 -2.09
H -0.93 1.85 -2.12
H -0.33 0.72 -3.33
H 0.43 2.30 -3.15

26
product, 118 kJ/mol relative to the reactant
C -0.06 -2.63 2.21
C 0.41 -1.57 2.87
C 0.09 1.84 1.58
N -1.00 1.50 1.04
C -1.03 0.40 0.09
C 0.25 -0.02 -0.63
C -0.04 -1.26 -1.45
C 0.86 1.10 -1.49
C -0.11 1.73 -2.49
H -1.12 -2.80 2.11
H 0.60 -3.36 1.77
H -1.42 -0.46 0.64
H 1.47 -1.40 2.97
H -0.26 -0.84 3.31
H 1.06 1.37 1.37
H 0.08 2.64 2.31
H -1.79 0.64 -0.65
H 1.00 -0.30 0.12
H 0.84 -1.59 -2.00
H -0.84 -1.08 -2.18
H -0.37 -2.08 -0.81
H 1.26 1.89 -0.85
H 1.71 0.68 -2.03
H -0.90 2.28 -1.98
H -0.57 0.99 -3.13
H 0.42 2.44 -3.13

Bond lengths, start to saddle to product (Å; atoms in order): C1-H12 1.09, 1.47, 3.00; C2-C3 1.53, 2.05, 3.65; C5-H12 2.89, 1.27, 1.09


CN1BC(C)(C)CO1 → C=[N+]1[BH2-]C(C)(C)CO1 ([1,3] hydrogen shift)

20
reactant, positions in Å
C 1.51 0.04 2.53
N 0.81 0.09 1.28
B -0.51 0.13 0.88
C -0.50 0.02 -0.70
C -1.44 0.96 -1.45
C -0.75 -1.43 -1.11
C 0.97 0.40 -0.94
O 1.72 -0.04 0.20
H 2.06 -0.90 2.62
H 2.21 0.87 2.61
H 0.77 0.10 3.33
H -1.40 0.19 1.66
H -1.30 1.99 -1.15
H -2.48 0.69 -1.26
H -1.27 0.90 -2.53
H -0.03 -2.11 -0.65
H -0.68 -1.55 -2.20
H -1.75 -1.75 -0.81
H 1.42 -0.09 -1.81
H 1.07 1.48 -1.03

20
transition state, 226 kJ/mol above the reactant
C 1.14 0.20 2.16
N 1.01 1.18 1.29
B -0.44 0.20 1.07
C -0.28 -0.05 -0.52
C -1.58 0.30 -1.26
C 0.13 -1.49 -0.85
C 0.84 0.90 -0.93
O 1.79 0.87 0.14
H -0.28 -0.86 1.69
H 1.84 -0.60 1.99
H 0.75 0.38 3.16
H -1.33 0.83 1.56
H -1.89 1.32 -1.03
H -2.38 -0.37 -0.97
H -1.45 0.21 -2.34
H 1.09 -1.74 -0.39
H 0.23 -1.62 -1.93
H -0.61 -2.20 -0.49
H 1.38 0.60 -1.82
H 0.47 1.92 -1.05

20
product, 95 kJ/mol relative to the reactant
C 1.73 0.31 2.35
N 1.02 0.42 1.30
B -0.54 0.20 1.03
C -0.43 -0.10 -0.56
C -1.68 0.27 -1.35
C -0.03 -1.55 -0.86
C 0.72 0.83 -0.92
O 1.70 0.76 0.16
H -0.91 -0.69 1.75
H 2.79 0.51 2.32
H 1.21 0.03 3.25
H -1.05 1.27 1.26
H -1.97 1.30 -1.16
H -2.51 -0.37 -1.05
H -1.53 0.14 -2.42
H 0.89 -1.83 -0.33
H 0.14 -1.71 -1.93
H -0.81 -2.23 -0.53
H 1.28 0.55 -1.81
H 0.38 1.87 -1.00

Changing bonds at start, saddle and product (Å; atoms numbered as listed): C1-H9 1.09, 1.84, 2.89; B3-H9 3.27, 1.24, 1.20